Reactions found by calculation (gas phase, no zero-point energy; reactants and products apart)

reactant: CO[C:1](OC)=[C:2](CO)[PH2:3]
product: CO[C:1]1(OC)[CH:2](CO)[PH:3]1
bonds: broken P3–H4; formed C1–P3, C2–H4
barrier: 221 ± 9 kJ/mol
reaction energy: -1 ± 3 kJ/mol

reactant: COC([O:1][CH3:2])=[C:3](P)CO
product: COC(=[O:1])[C:3](P)(CO)[CH3:2]
bonds: broken O1–C2; formed C2–C3
barrier: 264 ± 3 kJ/mol
reaction energy: -175 ± 3 kJ/mol

reactant: COC(=C(P)[CH2:3][OH:4])[O:1][CH3:2]
product: COC(C(P)=[CH2:3])=[O:1].[CH3:2][OH:4]
bonds: broken O1–C2, C3–O4; formed C2–O4
barrier: 294 ± 3 kJ/mol
reaction energy: -54 ± 3 kJ/mol

reactant: CO[C:1](OC)=[C:2](P)C[OH:3]
product: CO[CH:1](OC)[C:2]1(P)C[O:3]1
bonds: broken O3–H4; formed C1–H4, C2–O3
barrier: 337 ± 3 kJ/mol
reaction energy: 51 ± 3 kJ/mol

* * *

reactant: C[CH:1](C)C(C(N)=[C:3]=O)=[S:2]
product: C[C:1]1(C)/C(=C(/N)[CH:3]=O)[S:2]1
bonds: broken C1–H4; formed C1–S2, C3–H4
barrier: 140 ± 3 kJ/mol
reaction energy: 1 ± 3 kJ/mol

reactant: CC(C)[C:1](C([NH2:3])=[C:4]=O)=[S:2]
product: CC(C)[C:1]1([SH:2])C(=[NH:3])[C:4]1=O
bonds: broken N3–H5; formed C1–C4, S2–H5
barrier: 197 ± 3 kJ/mol
reaction energy: 161 ± 3 kJ/mol

reactant: C[CH:1](C)C(C(N)=[C:3]=O)=[S:2]
product: C[C:1]1(C)C([SH:2])=C(N)[C:3]1=O
bonds: broken C1–H4; formed C1–C3, S2–H4
barrier: 293 ± 3 kJ/mol
reaction energy: -18 ± 3 kJ/mol

reactant: CC(C)C(=[S:1])[C:2]([NH2:3])=[C:4]=O
product: CC(C)[C-]1[S+:1]2[C:2]1([CH:4]=O)[NH:3]2
bonds: broken N3–H5; formed S1–C2, S1–N3, C4–H5
barrier: 294 ± 3 kJ/mol
reaction energy: 59 ± 3 kJ/mol

* * *

reactant: BCOC(/C=C(/OC)[CH2:2]C)=[CH2:1]
product: BCO/C(=C/C(OC)=[CH:2]/C)[CH3:1]
bonds: broken C2–H3; formed C1–H3
barrier: 170 ± 3 kJ/mol
reaction energy: 19 ± 3 kJ/mol

reactant: BCOC(/C=[C:2](\CC)OC)=[CH2:1]
product: BCOC1=C[C:2](CC)(OC)[CH2:1]1
bonds: formed C1–C2
barrier: 171 ± 3 kJ/mol
reaction energy: 40 ± 3 kJ/mol

reactant: BCOC(/C=[C:2](/OC)[CH2:3][CH3:4])=[CH2:1]
product: BCOC1=C[C:2](OC)([CH3:4])[CH2:3][CH2:1]1
bonds: broken C3–C4; formed C1–C3, C2–C4
barrier: 428 ± 3 kJ/mol
reaction energy: -51 ± 3 kJ/mol

* * *

reactant: N1=C2[CH2:3][CH:4]2[CH2:1][S:2]N1
product: N(=[NH+]/[S-:2])/C(=[CH2:3])[CH:4]=[CH2:1]
bonds: broken C1–S2, C3–C4
barrier: 112 ± 9 kJ/mol
reaction energy: -32 ± 2 kJ/mol

reactant: C1S[NH:1]N=C2[CH2:2][CH:3]12
product: C1S[N:1]=NC(=[CH2:2])[CH2:3]1
bonds: broken N1–H4, C2–C3; formed C3–H4
barrier: 225 ± 9 kJ/mol
reaction energy: -123 ± 2 kJ/mol

reactant: C1C2=N[NH:3][S:2][CH2:1][CH:4]12
product: C1C(N=[NH:3])=[CH:4]1.[CH2:1]=[S:2]
bonds: broken C1–C4, S2–N3
barrier: 240 ± 2 kJ/mol
reaction energy: 208 ± 2 kJ/mol

reactant: C1C2[CH2:1][S:2][NH:3]N=[C:4]12
product: C1[C@H]([CH:1]=[S:2])[C@H:4]1N=[NH:3]
bonds: broken C1–H5, S2–N3; formed C4–H5
barrier: 280 ± 2 kJ/mol
reaction energy: -48 ± 2 kJ/mol

* * *

reactant: CCC#C[CH:1]1[CH2:2][CH2:3][O:4]1
product: CCC#C[CH:1]=[CH2:2].[CH2:3]=[O:4]
bonds: broken C1–O4, C2–C3
barrier: 226 ± 8 kJ/mol
reaction energy: 30 ± 1 kJ/mol

reactant: C[CH2:1]C#C[CH:2]1CC[O:3]1
product: C[CH:1]=C=C=[CH:2]CC[OH:3]
bonds: broken C1–H4, C2–O3; formed O3–H4
barrier: 263 ± 1 kJ/mol
reaction energy: -20 ± 1 kJ/mol

reactant: CCC#C[CH:1]1[CH2:2][CH2:3][O:4]1
product: CCC#C[CH:1]=[O:4].[CH2:2]=[CH2:3]
bonds: broken C1–C2, C3–O4
barrier: 270 ± 1 kJ/mol
reaction energy: 27 ± 1 kJ/mol

* * *

reactant: C[C:3](ON)(C(O)=[S:4])[S:2]C(N)=[CH2:1]
product: C/[C:3](ON)=C(/O)[S:4][CH2:1]C(N)=[S:2]
bonds: broken S2–C3; formed C1–S4
barrier: 100 ± 3 kJ/mol
reaction energy: -23 ± 3 kJ/mol

reactant: CC(ON)(S[C:2](N)=[CH2:1])C([OH:3])=[S:4]
product: C[C@@]1(ON)S[C@@:2](N)([CH3:1])[S:4]C1=[O:3]
bonds: broken O3–H5; formed C1–H5, C2–S4
barrier: 109 ± 3 kJ/mol
reaction energy: -102 ± 3 kJ/mol

reactant: C=C(N)SC(C)(ON)C([OH:1])=[S:2]
product: C=C(N)SC(C)(ON)C(=[O:1])[SH:2]
bonds: broken O1–H3; formed S2–H3
barrier: 125 ± 3 kJ/mol
reaction energy: -12 ± 3 kJ/mol

reactant: C=C(N)S[C:1](C)(C(O)=[S:4])[O:2][NH2:3]
product: C=C(N)S/[C:1](C)=C(\O)[SH:4].[O:2]=[NH:3]
bonds: broken C1–O2, N3–H5; formed S4–H5
barrier: 204 ± 3 kJ/mol
reaction energy: 141 ± 3 kJ/mol

reactant: CC(ON)(SC(=[CH2:1])[NH2:2])[C:3](O)=[S:4]
product: C[C@@]1(ON)SC(=[NH:2])[CH2:1][S:4][C@H:3]1O
bonds: broken N2–H5; formed C1–S4, C3–H5
barrier: 227 ± 3 kJ/mol
reaction energy: -23 ± 3 kJ/mol

reactant: C=[C:1]([NH2:2])[S:3]C(C)(ON)C(O)=S
product: C=[C:1]=[NH:2].CC(ON)(C(O)=S)[SH:3]
bonds: broken C1–S3, N2–H4; formed S3–H4
barrier: 261 ± 3 kJ/mol
reaction energy: 113 ± 3 kJ/mol

* * *

reactant: C=C(OO)[N:2]=[CH2:1].N/[CH:3]=N\[CH2:4]Cl
product: C=C(OO)[NH:2][CH2:1][CH:3](N)/N=[CH:4]/Cl
bonds: broken C4–H5; formed C1–C3, N2–H5
barrier: 166 ± 3 kJ/mol
reaction energy: -70 ± 3 kJ/mol

reactant: N/[CH:3]=N\CCl.OOC(N=[CH2:1])=[CH2:2]
product: N/[C:3](=N\CCl)[CH2:1]/N=C(\OO)[CH3:2]
bonds: broken C3–H4; formed C1–C3, C2–H4
barrier: 242 ± 3 kJ/mol
reaction energy: -166 ± 3 kJ/mol

* * *

reactant: C/C=C(C)\C(=N/C)O[CH:1]([CH3:2])[Br:3]
product: C/C=C(C)\C(=N/C)O[CH:1]=[CH2:2].[BrH:3]
bonds: broken C1–Br3, C2–H4; formed Br3–H4
barrier: 173 ± 3 kJ/mol
reaction energy: 101 ± 3 kJ/mol

reactant: CC(=C/[CH3:1])/C(OC(C)Br)=[N:2]\C
product: C/C(C=[CH2:1])=C(\OC(C)Br)[NH:2]C
bonds: broken C1–H3; formed N2–H3
barrier: 210 ± 3 kJ/mol
reaction energy: 40 ± 3 kJ/mol